Lowest calculated barriers found (gas phase, no zero-point energy; reactants and products apart; closed-shell steps only; machine-learned potential)

product, barrier, reaction energy (kcal/mol)

From CO[C@H](F)C[C@](O)(Cl)N(C)C
COC(F)CC(=O)N(C)C.Cl	5 ± 1	-5 ± 1
COC(F)/C=C(\O)N(C)C.Cl	16 ± 1	17 ± 1
COC(F)/C=C(/O)N(C)C.Cl	26 ± 1	21 ± 1
CNC.COC(F)CC(=O)Cl	34 ± 1	10 ± 1
CN(C)C(O)(Cl)/C=C/F.CO	76 ± 1	28 ± 1


From COC1=C(F)CCCO1
CC1(F)CCCOC1=O	52 ± 2	-37 ± 1
COC(=O)C1(F)CCC1	58 ± 2	-17 ± 1
COC1=C=CCCO1.F	82 ± 1	42 ± 1


From C/C(CCS)=C1\CO1
CC1(CCS)CC1=O	29 ± 2	-10 ± 1
C=C(C)C1CO1.C=S	40 ± 1	20 ± 1
C[C@H]1CCS[C@]12CO2	55 ± 1	-27 ± 1
O=C1CCC1CCS	75 ± 1	-30 ± 1


From CNCN(CN)CN
C=N.CNCNCN	55 ± 1	20 ± 1
C=NCN.CNCN	74 ± 1	16 ± 1


From C=C(O)OCC1NN1
C=C=O.OCC1NN1	47 ± 1	11 ± 1
CC(=O)OCC1NN1	49 ± 1	-26 ± 1
C=C1NN1.CC(=O)O	51 ± 1	-4 ± 1
C=C(O)OC/C=[NH+]/[NH-]	53 ± 1	7 ± 1
C[C@]1(O)OC[C@@H]2NN21	58 ± 1	-23 ± 1


From CNC(=O)NC.CPCCS
CNC(O)(NC)P(C)CCS	53 ± 1	12 ± 1
CNC=O.CNP(C)CCS	71 ± 1	4 ± 1
CNC(O)(CPCCS)NC	74 ± 1	14 ± 1


From CC1=NCC2=C1CCCC2
CC1=C2CCCCC2C=N1	32 ± 1	5 ± 1
Cc1[nH]cc2c1CCCC2	38 ± 1	-8 ± 1
C=C.C=C1CN=C(C)C1=C	68 ± 1	49 ± 1


From COc1ccc(CC(=O)S)cc1
COc1ccc(CC(O)=S)cc1	32 ± 1	2 ± 1
COc1ccc(C)cc1.O=C=S	70 ± 1	-7 ± 1
COC1=C[C@H]2OC(S)=C[C@@H]2C=C1	89 ± 1	49 ± 1


From NCC(F)(F)C1CC1
F.N/C=C(\F)C1CC1	68 ± 1	19 ± 1
C=C(C)C(F)(F)CN	77 ± 2	-7 ± 1
F.NCC(F)=C1CC1	78 ± 1	34 ± 1
NC(F)(F)CC1CC1	135 ± 1	-7 ± 1
NC(C(F)F)C1CC1	142 ± 1	3 ± 1


From CSC(C)(C=O)C(C)(C)F
C/C(=C\O)C(C)(C)F.C=S	46 ± 1	34 ± 1
C=C(C=O)C(C)(C)F.CS	64 ± 2	20 ± 1
C=O.C=[S+][C-](C)C(C)(C)F	72 ± 1	62 ± 1
CC(C)=C(C)F.CSC=O	83 ± 1	16 ± 1


From ClC1=CC12CS2.OC=C=C=CP
O[C@H]1C#C[C@@H](P)[C@@]2(Cl)[C@@H]1[C@]21CS1	16 ± 1	-38 ± 1
O=CC(=C=CP)[C@]1(Cl)C[C@]12CS2	16 ± 1	-68 ± 1
O[C@H]1C#C[C@@H](P)[C@@H]2[C@@]1(Cl)[C@]21CS1	18 ± 1	-36 ± 1
O[C@H]1C#C[C@H](P)[C@@H]2[C@@]1(Cl)[C@@]21CS1	19 ± 1	-38 ± 1
OC#C/C(=C/P)[C@]1(Cl)C[C@@]12CS2	26 ± 1	-48 ± 1


From OCC1=CB1.OCC1=CNC1
OCC1=C[NH+]([BH-]2C=C2CO)C1	-5 ± 1	-13 ± 1
OCC1(C2[BH-]3[OH+]CC32)C=NC1	28 ± 1	-20 ± 1
O/C=C1/B[C@H]1[C@@H]1NC[C@H]1CO	39 ± 1	-13 ± 1
OC[C@H]1CN[C@@H]1OCC1=CB1	40 ± 1	-26 ± 1